Calculated relative energies of isomers, eV (electronic energies, gas phase; best shapes found; from a machine-learned potential)

O=C1CCC=C2SC=CC12 < O=CC/C=C\c1cccs1 < O=C/C=C/C=C1\CC=CS1 < C=C/C=C1/SC=CC1C=O < C1=C[C@@H]2O[C@H]3C[C@H]3C=C2S1 < [O-]/C=C\C/C=C1\C=CC=[S+]1
0.00, 0.21 ± 0.03, 0.68 ± 0.03, 0.94 ± 0.03, 1.44 ± 0.03, 2.34 ± 0.09

COC(C)(C#N)C#CCN < COC(C)(C#N)/C=C1\CN1 < COC1(C#N)C/C1=C/CN
0.00, 0.14 ± 0.03, 0.20 ± 0.03

N=C1CC=C(C=O)C1 < C=CC(C=O)CC#N < C=C/C(=C/O)CC#N < C=C=NC/C=C\C=O < C=C[C@@H]1C=C=N[C@@H]1O
0.00, 0.26 ± 0.02, 0.39 ± 0.02, 1.57 ± 0.02, 3.61 ± 0.09

C=C(S)C(C)C(=O)CC < CC[C@@H]1OCC(=S)[C@H]1C < CC[C@@H]1O[C@@H]2S[C@@H]2[C@H]1C < CCC1OCC(S)=C1C < C/C=C/C(C)C(=S)CO < C=CC(CC)OCC=S < CCC1=[O+]C[C@H]([S-])[C@H]1C
0.00, 0.01 ± 0.03, 0.07 ± 0.03, 0.08 ± 0.03, 0.51 ± 0.03, 1.20 ± 0.03, 1.70 ± 0.03